Computed activation energies (electronic energies, gas phase; machine-learned potential)

reactant: CC1=C(OCO)C(C)C1
product: C=O.C[C@@H]1C[C@@H](C)C1=O
barrier: 34.1 ± 0.4 kcal/mol

reactant: CC1=C(OCO)C(C)C1
product: C=C(C)/C(=C/C)OCO
barrier: 37.8 ± 0.4 kcal/mol

reactant: CC1=C(OCO)C(C)C1
product: C=O.CC1=C(O)C(C)C1
barrier: 50.5 ± 0.4 kcal/mol

reactant: CC1=C(OCO)C(C)C1
product: C.CC1=C(OCO)C=C1
barrier: 98.9 ± 2.1 kcal/mol